Isomers, calculated energies in kJ/mol (gas phase, electronic energies; best shapes found; ±2 kJ/mol)

C=N/C(=C\O)C(=S)Cl  0
C=N/C(=C/O)C(=S)Cl  29
OC1CN=C1C(=S)Cl  52
O=CCN=C=C(S)Cl  76
OC1C=N/C1=C(/S)Cl  90
S=C(Cl)[C@@]12NC[C@@H]1O2  133

---

CCC(N)(N=O)C(=O)C(=S)Br  0
C[C@@H]1N(O)[C@@]1(N)C(=O)C(=S)Br  16
CC[C@@]1(N=O)N[C@](S)(Br)C1=O  25

---

CC#CCC(Cl)=C=O  0
C=C1O[C]C(Cl)=C1C  43
CC1=C(OC#CCl)C1  273

---

CC(=O)N(C)C#CS  0
C/N=C(\C)OC=C=S  50
C/N=C(\C)OC#CS  125